Computed reactions and their energies (electronic energies, gas phase; reactants and products apart; closed-shell steps only)

C/[CH:1]=C/[NH:2][O:3][CH3:4]>>C[CH2:1]C=[NH:2].[O:3]=[CH2:4]
broken N2–O3, C4–H5; formed C1–H5
ΔE = -108 ± 2 kJ/mol

C/[CH:1]=C/[NH:2][O:3]C>>C[CH:1](C=[NH:2])[O:3]C
broken N2–O3; formed C1–O3
ΔE = -152 ± 2 kJ/mol

CO[NH:2]/C=[CH:1]/C>>CO/[N:2]=C/[CH2:1]C
broken N2–H3; formed C1–H3
ΔE = -54 ± 2 kJ/mol


C[NH:3]N=C=C=N.F[C@@H]1[O:1][C@@H:2]1F>>C[N:3](N=C=C=N)[C@H:2](F)[C@H](F)[OH:1]
broken O1–C2, N3–H4; formed O1–H4, C2–N3
ΔE = -155 ± 3 kJ/mol

CNN=C=[C:3]=N.F[C@@H]1[C@H:1](F)[O:2]1>>CN[N+]#C[C:3](=N)[C@@H:1](F)[C@@H](F)[O-:2]
broken C1–O2; formed C1–C3
ΔE = 63 ± 9 kJ/mol

CNN=C=C=[NH:3].F[C@@H]1[O:1][C@@H:2]1F>>CNN=C=C=[N:3][C@H:2](F)[C@H](F)[OH:1]
broken O1–C2, N3–H4; formed O1–H4, C2–N3
ΔE = -160 ± 3 kJ/mol


CCC(=[CH2:1])[N:2](C)[CH2:3]C=[NH:4]>>CC/C([CH2:1][NH:4]C=[CH2:3])=[N:2]/C
broken N2–C3; formed C1–N4
ΔE = 0 ± 3 kJ/mol

CC[C:2](N(C)C[CH:3]=N)=[CH2:1]>>CC[CH:2]1N(C)C[C:3](=N)[CH2:1]1
broken C3–H4; formed C1–C3, C2–H4
ΔE = -75 ± 3 kJ/mol

CC[C:2](N(C)CC=[NH:3])=[CH2:1]>>CC[C:2]1([CH3:1])N(C)CC=[N:3]1
broken N3–H4; formed C1–H4, C2–N3
ΔE = -69 ± 3 kJ/mol

C=C(CC)[N:1](C)[CH2:2]C=N>>C=C(CC)[NH+:1](C)/[CH:2]=C/[NH-]
broken C2–H3; formed N1–H3
ΔE = 212 ± 3 kJ/mol


CCOC([OH:1])[C:2](C)=[NH:3]>>CCO[C@H]1[O:1][C@@:2]1(C)[NH2:3]
broken O1–H4; formed O1–C2, N3–H4
ΔE = 58 ± 2 kJ/mol

CC[O:1][CH:2](C(C)=N)[OH:3]>>CC(=N)[CH:2]=[O:3].CC[OH:1]
broken O1–C2, O3–H4; formed O1–H4
ΔE = 67 ± 2 kJ/mol

CCO[CH:1](O)C(C)=[NH:2]>>CCO/[C:1](O)=C(/C)[NH2:2]
broken C1–H3; formed N2–H3
ΔE = 34 ± 2 kJ/mol

CCO[CH:1]([OH:2])[C:3](=N)[CH3:4]>>CCO[CH:1]=[O:2].[CH4:4].[NH+]#[C-:3]
broken C1–C3, O2–H5, C3–C4; formed C4–H5
ΔE = 114 ± 2 kJ/mol


CC1=C(C(C)C)C(=[S:1])[CH2:2]C1>>CC1=C(C(C)C)C([SH:1])=[CH:2]C1
broken C2–H3; formed S1–H3
ΔE = 36 ± 3 kJ/mol

CC1=[C:1](C(C)C)[C:2](=S)[CH2:3]C1>>C/C(C[CH:3]=[C:2]=S)=[CH:1]\C(C)C
broken C1–C2, C3–H4; formed C1–H4
ΔE = 136 ± 3 kJ/mol

CC([C:2]1=[C:1](C)CCC1=S)[CH3:3]>>C[C@@H]1[C@:2]2(C(=S)CC[C@H:1]2C)[CH2:3]1
broken C3–H4; formed C1–H4, C2–C3
ΔE = 60 ± 3 kJ/mol

C[CH:2](C1=C([CH3:1])CCC1=S)[CH3:3]>>C/[CH:2]=C1\C(=S)CCC1=[CH2:1].[CH4:3]
broken C1–H4, C2–C3; formed C3–H4
ΔE = 114 ± 3 kJ/mol

CC1=C(C(C)C)[C:1](=S)[CH2:2][CH2:3]1>>C/C(C(C(C)C)=[C:1]=S)=[CH:3]/[CH3:2]
broken C1–C2, C3–H4; formed C2–H4
ΔE = 121 ± 3 kJ/mol


O=N[C:1]1=N[CH2:2][CH:3]([OH:4])CC1>>O=N[CH:1](CC[CH:3]=[O:4])N=[CH2:2]
broken C2–C3, O4–H5; formed C1–H5
ΔE = 68 ± 3 kJ/mol

O=NC1=N[CH2:1][CH:2]([OH:3])CC1>>O=NC1=N[CH:1]=[CH:2]CC1.[OH2:3]
broken C1–H4, C2–O3; formed O3–H4
ΔE = 46 ± 9 kJ/mol

O=N[C:1]1=[N:2]CC([OH:3])CC1>>O=N[C@@:1]12CC[C@@H](C[NH:2]1)[O:3]2
broken O3–H4; formed C1–O3, N2–H4
ΔE = 15 ± 3 kJ/mol

O=NC1=N[CH2:1][CH:2]([OH:3])CC1>>O=N/C(CC[CH:2]=[O:3])=N/[CH3:1]
broken C1–C2, O3–H4; formed C1–H4
ΔE = 56 ± 3 kJ/mol

O=NC1=NC[CH:1]([OH:2])[CH2:3]C1>>O=N/C(C[CH3:3])=N/C[CH:1]=[O:2]
broken C1–C3, O2–H4; formed C3–H4
ΔE = 60 ± 3 kJ/mol